Easiest reactions found, calculated (gas phase, electronic energies; reactants and products apart; machine-learned potential)

Start: C=N[C@@H]1CCC=CN[C@@H]1C
- C[C@H]1N=C[C@@H]2CC[C@H]1NC2: reaction energy -0.59 ± 0.03 eV, Ea = 1.84 ± 0.03 eV

* * *

Start: C[C@@]1(Cl)O[C@@H](O)O[C@@H]1N
- C=C1O[C@@H](O)O[C@@H]1N.Cl: reaction energy 0.97 ± 0.03 eV, Ea = 1.54 ± 0.03 eV  (loss of hydrogen chloride)
- C[C@](O)(Cl)[C@@H](N)OC=O: reaction energy -0.12 ± 0.03 eV, Ea = 1.76 ± 0.03 eV
- C[C@@](Cl)(OC=O)[C@@H](N)O: reaction energy 0.11 ± 0.03 eV, Ea = 1.95 ± 0.03 eV
- CC(Cl)(C=N)OC(O)O: reaction energy 0.65 ± 0.03 eV, Ea = 2.82 ± 0.03 eV
- N[C@H]1O[C@H](O)O[C@H]1CCl: reaction energy 0.32 ± 0.03 eV, Ea = 3.02 ± 0.03 eV
- C=C(Cl)C(N)OC(O)O: reaction energy 0.89 ± 0.03 eV, Ea = 3.50 ± 0.03 eV

* * *

Start: C=C/N=C/C/C(Cl)=N\C
- C=CN[C@@H]1C[C@]1(Cl)N=C: reaction energy 0.56 ± 0.03 eV, Ea = 1.96 ± 0.03 eV
- C=C[N-]CCC(Cl)=[N+]=C: reaction energy 1.91 ± 0.09 eV, Ea = 2.37 ± 0.09 eV  ([1,5] hydrogen shift)

* * *

Start: ClC1=CSC1.NSCC=O
- NSC[C@@H](O)[C@@H]1SC=C1Cl: reaction energy -0.86 ± 0.03 eV, Ea = 1.45 ± 0.03 eV  (addition)
- NS/C=C/O[C@@H]1SC[C@H]1Cl: reaction energy -0.51 ± 0.03 eV, Ea = 1.59 ± 0.03 eV  (addition)
- NSCCOC1SC=C1Cl: reaction energy -0.26 ± 0.03 eV, Ea = 2.19 ± 0.03 eV  (addition)

* * *

Start: N=C=C=CC1C=CCOC1
- N=C=C1[C@@H]2[C@@H]3COC[C@H]1[C@@H]32: reaction energy 0.20 ± 0.03 eV, Ea = 1.90 ± 0.03 eV
- C=C(C=C=C=N)/C=C\CO: reaction energy 0.29 ± 0.03 eV, Ea = 2.75 ± 0.03 eV
- N=C1C=C[C@@H]2COC=C[C@H]12: reaction energy -2.05 ± 0.03 eV, Ea = 3.23 ± 0.04 eV

* * *

Start: C=C/C=C(\O)F
- C/C=C\C(=O)F: reaction energy -0.95 ± 0.02 eV, Ea = 0.87 ± 0.02 eV  ([1,5] hydrogen shift)
- C=CC=C=O.F: reaction energy 0.38 ± 0.02 eV, Ea = 2.14 ± 0.02 eV  (loss of hydrogen fluoride)
- OC1(F)C=CC1: reaction energy 0.36 ± 0.02 eV, Ea = 2.17 ± 0.02 eV  (ring closure (ring of 4))
- C/C=C/C(=O)F: reaction energy -1.02 ± 0.02 eV, Ea = 2.29 ± 0.02 eV  ([1,5] hydrogen shift)
- C=CCC(=O)F: reaction energy -0.82 ± 0.02 eV, Ea = 2.55 ± 0.02 eV  ([1,3] hydrogen shift)
- C=C=CC(=O)F.[H][H]: reaction energy 1.16 ± 0.02 eV, Ea = 2.80 ± 0.02 eV  (loss of hydrogen)